[1,3] shift of a group: 15 computed examples (gas phase, no zero-point energy; closed-shell steps only; from a machine-learned potential)

(barrier, reaction energy; kcal/mol)
- CC(O)([SiH3])C#CCO → CC(O)=C=C([SiH3])CO: 44.8 ± 0.6, -10.3 ± 0.6
- [NH2+]=C(CCl)O[B-](F)(F)F → NC(F)(CCl)OB(F)F: 37.5 ± 0.6, 27.3 ± 0.6
- CS/C(C)=C(/C)SS → CSC(C)(S)C(C)=S: 53.3 ± 2.1, 1.8 ± 0.6
- BrC1=N[C@H]2CCO[C@H]2O1 → O=C(Br)N1[C@H]2CCO[C@H]21: 37.9 ± 0.6, 15.3 ± 0.6
- C=C(F)C1SC1(C)C → CC1(C)C=C(F)CS1: 49.7 ± 2.1, -12.4 ± 0.6
- CC(=O)N(C)C(C)O → C/N=C(\C)OC(C)O: 64.2 ± 0.6, 10.5 ± 0.6
- C=C(C)C1(O)CC1 → CC1=C(O)CCC1: 48.8 ± 2.0, -27.6 ± 0.3
- CC=C=CC1N=CCO1 → C/C=C1\C=CN=CCO1: 54.4 ± 0.6, -12.0 ± 0.7
- CCOC/N=C(\C)Cl → C=NC(C)(Cl)OCC: 65.0 ± 0.6, 0.2 ± 0.6
- CN(CS)C(=O)Cl → C/N=C(\Cl)OCS: 69.8 ± 0.5, 21.3 ± 0.5
- CC/C(C)=C(\F)CBr → C=C(F)C(C)(Br)CC: 43.0 ± 2.1, -0.8 ± 0.6
- O=C[C@H]1[C@H]2C=C[C@]1(O)C2 → O=C[C@H]1[C@H]2C=C(O)C[C@@H]12: 24.1 ± 0.4, -18.9 ± 0.4
- C=N[C@H]1[C@H]2C(F)(F)[C@@]12C → C[C@]12C=NC[C@H]1C2(F)F: 50.2 ± 0.7, -33.9 ± 0.6
- C/C=C(/C)C(C)(F)Cl → C/C(Cl)=C(\C)C(C)F: 67.8 ± 0.6, -1.8 ± 0.6
- OC1C(Cl)=C1CCl → OC1(CCl)C=C1Cl: 58.7 ± 0.5, -1.8 ± 0.5